Computed barriers for different R in [R]CN=C=S with acetic acid (addition) (electronic energies, gas phase; relative to separate molecules; closed-shell steps only; lowest routes found; from a machine-learned potential, ±0.7 kcal/mol)

R = methyl: CC(=O)O.CCN=C=S → C/C=N\C(=S)C(C)(O)O

R,barrier / kcal/mol,reaction energy / kcal/mol
chloro,56.7,12.3
methoxymethyl,58.7,16.4
methyl,60.0,14.6
H,61.0,19.4
hydroxymethyl,61.3,15.1
acetoxy,61.4,12.3